Calculated barriers (gas phase, electronic energies; closed-shell steps only)

reactant: CC(=O)[C@@:1]1(C)[C@@H:2]2[CH2:3][C@H:4]12
product: CC(=O)/[C:1](C)=[CH:4]/[CH:2]=[CH2:3]
bonds: broken C1–C2, C3–C4
barrier: 40 ± 1 kcal/mol

reactant: C[C@:3]1([C:2](=O)[CH3:1])[C@@H]2C[C@@H]21
product: C[C@@H:3]1[C@@H]2C[C@@H]21.O=[C:2]=[CH2:1]
bonds: broken C1–H4, C2–C3; formed C3–H4
barrier: 88 ± 1 kcal/mol

reactant: COC1=C[CH2:1][CH:2]1C(Cl)=C=O
product: CO/C(C=[CH2:1])=[CH:2]\C(Cl)=C=O
bonds: broken C1–C2
barrier: 32 ± 1 kcal/mol

reactant: COC1=C[CH2:1][CH:2]1C(Cl)=C=O
product: CO/C(C=[CH2:1])=[CH:2]/C(Cl)=C=O
bonds: broken C1–C2
barrier: 39 ± 1 kcal/mol

reactant: COC1=[CH:1]C[CH:2]1[C:3](Cl)=C=[O:4]
product: COC1=[CH:2]C[CH:1]1[O:4]C#[C:3]Cl
bonds: broken C2–C3; formed C1–O4
barrier: 64 ± 1 kcal/mol

reactant: COC1=CC[CH:1]1[C:2](Cl)=[C:3]=O
product: COC1=CC/[C:1]1=[CH:2]\Cl.[O+]#[C-:3]
bonds: broken C1–H4, C2–C3; formed C2–H4
barrier: 75 ± 1 kcal/mol

reactant: COC1=[CH:1]C[CH:2]1[C:3](Cl)=[C:4]=O
product: COC1=[C:2]2C[C@H:1]1[C:4](=O)[C@H:3]2Cl
bonds: broken C2–H5; formed C1–C4, C3–H5
barrier: 97 ± 1 kcal/mol

reactant: C=C[C@@H](N)[C@H]1[C@H](C)C[C:2](=[NH:3])[O:1]1
product: C=C[C@@H](N)[C@@H]([C@H](C)C[C:2]#[N:3])[OH:1]
bonds: broken O1–C2, N3–H4; formed O1–H4
barrier: 68 ± 1 kcal/mol

reactant: CO[C:1](=N)[C:2](=O)[O:3][OH:4]
product: CO[C:1]#[NH+].O=[C:2]=[O:3].[OH-:4]
bonds: broken C1–C2, O3–O4
barrier: 44 ± 2 kcal/mol

reactant: O=C(OO)C([O:2][CH3:1])=[NH:3]
product: O=C(OO)C(=[O:2])[NH:3][CH3:1]
bonds: broken C1–O2; formed C1–N3
barrier: 58 ± 1 kcal/mol